Computed reactions and their energies (gas phase, no zero-point energy; reactants and products apart; ±0.5 kcal/mol)

COC/N=N/C(O)S
* COC/N=N/C=S.O, energy change 13.7 kcal/mol  (loss of water)
* C=NNC(O)S.C=O, energy change 9.0 kcal/mol  (loss of formaldehyde)
* COC/N=N/C=O.S, energy change 10.8 kcal/mol  (loss of hydrogen sulfide)
* COCN/N=C(/O)S, energy change -12.6 kcal/mol  ([1,3] hydrogen shift)

* * *

C=CNC(N)CO
* C[C@@H]1N[C@H](N)CO1, energy change -10.1 kcal/mol
* CC=N.N=CCO, energy change 13.2 kcal/mol
* C=C/N=C/CO.N, energy change 12.2 kcal/mol  (loss of ammonia)
* C=CN.N=CCO, energy change 16.2 kcal/mol
* NC1COCCN1, energy change -6.7 kcal/mol

* * *

CC1=NCC1(C)F
* C=N/C(C)=C(\C)F, energy change 1.8 kcal/mol  (ring opening)
* C=C1CN=C1C.F, energy change 16.3 kcal/mol  (loss of hydrogen fluoride)
* C=C1NCC1(C)F, energy change 5.5 kcal/mol  ([1,3] hydrogen shift)
* CC1=CN=C1C.F, energy change 46.2 kcal/mol  (loss of hydrogen fluoride)

* * *

CC1N=CN1C.S=C/C=C1\CN1
* C[C@@H]1N(C)[C@H]2SC=C[C@]3(CN3)N12, energy change -39.2 kcal/mol  ([4+2] cycloaddition)